Calculated reactions, lowest barriers found (gas phase, no zero-point energy; products apart, ions in contact)

{
  "reactant": "CS(=O)Cc1ccc(Cl)cc1",
  "reactions_kj_mol": [
    {
      "product": "C[S+](O)[CH-]c1ccc(Cl)cc1",
      "reaction_energy": 106,
      "barrier": 207,
      "error": 3,
      "type": "[1,3] hydrogen shift"
    },
    {
      "product": "CS(=O)/C=C1/C=CC(Cl)=CC1",
      "reaction_energy": 138,
      "barrier": 399,
      "error": 3,
      "type": "hydrogen shift"
    }
  ]
}
{
  "reactant": "CS(=O)C[SiH3]",
  "reactions_kj_mol": [
    {
      "product": "[CH2-][S+](C)O[SiH3]",
      "reaction_energy": 21,
      "barrier": 70,
      "error": 2,
      "type": "[1,3] shift of a group"
    },
    {
      "product": "C[SiH2]OSC",
      "reaction_energy": -158,
      "barrier": 154,
      "error": 2
    },
    {
      "product": "C[S+](O)[CH-][SiH3]",
      "reaction_energy": 89,
      "barrier": 192,
      "error": 2,
      "type": "[1,3] hydrogen shift"
    },
    {
      "product": "[CH2-][S+](O)C[SiH3]",
      "reaction_energy": 118,
      "barrier": 210,
      "error": 2,
      "type": "[1,3] hydrogen shift"
    },
    {
      "product": "C=[SiH2].C[SH]=O",
      "reaction_energy": 213,
      "barrier": 264,
      "error": 2
    }
  ]
}
{
  "reactant": "CS(=O)Cc1ccc(N)cc1",
  "reactions_kj_mol": [
    {
      "product": "C[S+](O)[CH-]c1ccc(N)cc1",
      "reaction_energy": 111,
      "barrier": 211,
      "error": 3,
      "type": "[1,3] hydrogen shift"
    },
    {
      "product": "[CH2-][S+](O)Cc1ccc(N)cc1",
      "reaction_energy": 122,
      "barrier": 212,
      "error": 3,
      "type": "[1,3] hydrogen shift"
    },
    {
      "product": "[CH2-][S+]1CC2C=CC(N)=CC2O1",
      "reaction_energy": 218,
      "barrier": 394,
      "error": 3
    },
    {
      "product": "CS(=O)/C=C1/C=CC(N)=CC1",
      "reaction_energy": 139,
      "barrier": 398,
      "error": 3,
      "type": "hydrogen shift"
    }
  ]
}
{
  "reactant": "CS(=O)COC(F)(F)F",
  "reactions_kj_mol": [
    {
      "product": "C[S+](O)[CH-]OC(F)(F)F",
      "reaction_energy": 118,
      "barrier": 202,
      "error": 3,
      "type": "[1,3] hydrogen shift"
    },
    {
      "product": "[CH2-][S+](O)COC(F)(F)F",
      "reaction_energy": 119,
      "barrier": 216,
      "error": 3,
      "type": "[1,3] hydrogen shift"
    },
    {
      "product": "CCS(=O)OC(F)(F)F",
      "reaction_energy": -45,
      "barrier": 289,
      "error": 3
    },
    {
      "product": "CS(=O)CF.O=C(F)F",
      "reaction_energy": 48,
      "barrier": 329,
      "error": 3
    },
    {
      "product": "C[S+]1CO1.[O-]C(F)(F)F",
      "reaction_energy": 219,
      "barrier": 380,
      "error": 3
    }
  ]
}
{
  "reactant": "CS(=O)Cc1ccco1",
  "reactions_kj_mol": [
    {
      "product": "C[S+](O)[CH-]c1ccco1",
      "reaction_energy": 105,
      "barrier": 203,
      "error": 3,
      "type": "[1,3] hydrogen shift"
    },
    {
      "product": "[CH2-][S+](O)Cc1ccco1",
      "reaction_energy": 123,
      "barrier": 214,
      "error": 3,
      "type": "[1,3] hydrogen shift"
    },
    {
      "product": "C[S+]1C=C2[CH-]CC(O2)O1",
      "reaction_energy": 295,
      "barrier": 592,
      "error": 3
    }
  ]
}
{
  "reactant": "CS(=O)CC(C)(C)C",
  "reactions_kj_mol": [
    {
      "product": "[CH2-][S+](O)CC(C)(C)C",
      "reaction_energy": 120,
      "barrier": 207,
      "error": 2,
      "type": "[1,3] hydrogen shift"
    },
    {
      "product": "C[S+](O)[CH-]C(C)(C)C",
      "reaction_energy": 119,
      "barrier": 210,
      "error": 2,
      "type": "[1,3] hydrogen shift"
    },
    {
      "product": "C=C(C)C.[CH2-][S+](C)O",
      "reaction_energy": 211,
      "barrier": 340,
      "error": 2
    },
    {
      "product": "[CH2-][S+](C)OC(C)(C)C",
      "reaction_energy": 142,
      "barrier": 386,
      "error": 2,
      "type": "[1,3] shift of a group"
    }
  ]
}
{
  "reactant": "CS(=O)COc1ccccc1",
  "reactions_kj_mol": [
    {
      "product": "[CH2-][S+](O)COc1ccccc1",
      "reaction_energy": 122,
      "barrier": 216,
      "error": 3,
      "type": "[1,3] hydrogen shift"
    },
    {
      "product": "C=O.CS(=O)c1ccccc1",
      "reaction_energy": 48,
      "barrier": 368,
      "error": 9,
      "type": "loss of formaldehyde"
    },
    {
      "product": "O=S1COC2=CC(C=CC2)C1",
      "reaction_energy": 185,
      "barrier": 391,
      "error": 3
    }
  ]
}
{
  "reactant": "CS(=O)CB(O)O",
  "reactions_kj_mol": [
    {
      "product": "[CH2-][S+](C)OB(O)O",
      "reaction_energy": 26,
      "barrier": 104,
      "error": 2,
      "type": "[1,3] shift of a group"
    },
    {
      "product": "C[S+](O)C=[B-](O)O",
      "reaction_energy": 99,
      "barrier": 209,
      "error": 2,
      "type": "[1,3] hydrogen shift"
    },
    {
      "product": "[CH2-][S+](O)CB(O)O",
      "reaction_energy": 130,
      "barrier": 213,
      "error": 2,
      "type": "[1,3] hydrogen shift"
    },
    {
      "product": "COB(O)CSO",
      "reaction_energy": 51,
      "barrier": 331,
      "error": 2
    }
  ]
}